Calculated start, saddle point and product (gas phase, electronic energies; from a machine-learned potential, ±1.5 kcal/mol)

NNCSCC(=S)N=O → N[NH2+]CS/C=C(/[S-])N=O ([1,4] hydrogen shift)

Reactant (Å):
N -0.09 -2.40 -1.22
N 0.13 -1.61 -0.06
C -1.01 -0.75 0.21
S -1.02 0.72 -0.85
C 0.62 1.40 -0.47
C 0.49 2.56 0.46
S 0.77 4.11 0.15
N 0.05 2.27 1.84
O 0.43 1.18 2.23
H 0.81 -2.57 -1.65
H -0.50 -3.30 -0.98
H 0.32 -2.17 0.76
H -1.97 -1.23 0.00
H -0.97 -0.45 1.25
H 1.20 0.59 -0.04
H 1.08 1.73 -1.40

Transition state (Å), 23 kcal/mol above it:
N 0.62 -1.96 -0.93
N 0.19 -1.02 0.05
C -1.26 -0.86 0.12
S -1.68 0.78 -0.66
C -0.05 1.45 -0.75
C 0.50 2.19 0.31
S 1.85 3.12 0.41
N -0.12 2.06 1.64
O -0.01 0.93 2.10
H 1.57 -1.71 -1.19
H 0.63 -2.89 -0.52
H 0.59 -1.15 0.98
H -1.74 -1.66 -0.45
H -1.58 -0.86 1.16
H 0.48 0.05 -0.30
H 0.33 1.64 -1.74

Product (Å), at 16 kcal/mol:
N 0.79 -2.16 0.01
N 0.21 -0.84 -0.02
C -1.19 -0.87 -0.52
S -1.92 0.78 -0.29
C -0.53 1.74 -0.75
C 0.43 2.06 0.15
S 2.00 2.67 0.03
N 0.32 1.93 1.58
O 0.37 0.77 2.04
H 1.77 -2.04 0.24
H 0.37 -2.63 0.81
H 0.27 -0.29 0.90
H -1.16 -1.19 -1.56
H -1.75 -1.58 0.08
H 0.75 -0.27 -0.68
H -0.41 2.04 -1.79

Bond lengths, start to saddle to product (Å; atoms in order): C5–H15 1.09, 1.56, 2.39; N2–H15 2.45, 1.16, 1.02


COC(O)(Br)CS(C)(=O)=O → Br.COC(=O)CS(C)(=O)=O (loss of hydrogen bromide)

Reactant (Å):
C -0.25 -0.02 -0.83
O -0.90 1.14 -1.04
O 0.20 -0.56 -1.99
C -0.73 -0.56 -3.08
C 0.94 0.06 0.10
Br -1.59 -1.37 0.01
S 0.70 0.88 1.67
C 0.25 -0.36 2.84
O 1.97 1.40 2.06
O -0.42 1.78 1.52
H -1.01 1.58 -0.18
H -0.97 0.45 -3.37
H -1.64 -1.09 -2.79
H -0.23 -1.09 -3.88
H 1.36 -0.93 0.28
H 1.69 0.68 -0.39
H -0.69 -0.81 2.55
H 1.05 -1.09 2.89
H 0.17 0.17 3.78

Transition state (Å), 18 kcal/mol above it:
C -0.05 0.15 -1.02
O -1.21 0.66 -0.94
O 0.45 -0.07 -2.17
C -0.39 0.20 -3.33
C 0.70 -0.33 0.15
Br -1.96 -1.94 0.85
S 0.61 0.78 1.56
C 0.51 -0.33 2.91
O 1.83 1.53 1.62
O -0.65 1.48 1.45
H -1.48 0.73 0.01
H -0.62 1.26 -3.38
H -1.30 -0.39 -3.24
H 0.20 -0.12 -4.18
H 0.06 -1.22 0.45
H 1.72 -0.57 -0.10
H -0.36 -0.96 2.75
H 1.43 -0.90 2.97
H 0.39 0.30 3.79

Product (Å), at -5 kcal/mol:
C -0.24 -0.21 -1.12
O -1.42 -0.39 -1.27
O 0.53 0.48 -1.94
C -0.17 1.11 -3.03
C 0.55 -0.74 0.05
Br -2.81 -1.79 1.37
S 0.79 0.59 1.24
C 0.68 -0.25 2.79
O 2.12 1.10 1.09
O -0.34 1.47 1.12
H -2.37 -1.12 0.17
H -0.91 1.80 -2.64
H -0.66 0.36 -3.64
H 0.60 1.63 -3.59
H -0.02 -1.53 0.54
H 1.54 -1.09 -0.25
H -0.31 -0.69 2.88
H 1.47 -0.99 2.84
H 0.84 0.52 3.55

Changing bonds at start, saddle and product (Å; atoms numbered as listed): C1–Br6 2.08, 3.38, 3.91; O2–H11 0.98, 0.99, 1.87; Br6–H11 3.01, 2.84, 1.44